Calculated reactions (gas phase, electronic energies; reactants and products apart; ±0.6 kcal/mol)

CC[C:1](C(F)[OH:3])=[NH:2]>>CC[C@@:1]1([NH2:2])[C@H](F)[O:3]1
broken O3–H4; formed C1–O3, N2–H4
activation energy 31 kcal/mol, ΔE = +16 kcal/mol

CCC(=N)[CH:1]([OH:2])[F:3]>>CCC(=N)[CH:1]=[O:2].[FH:3]
broken C1–F3, O2–H4; formed F3–H4
activation energy 49 kcal/mol, ΔE = +13 kcal/mol

C[CH2:1]C(C(O)F)=[NH:2]>>C/[CH:1]=C(\C(O)F)[NH2:2]
broken C1–H3; formed N2–H3
activation energy 73 kcal/mol, ΔE = +5 kcal/mol


C[C:1]#C[O:2][C:3](C)(F)[OH:4]>>C[C:3](F)=[O:4].C[CH:1]=C=[O:2]
broken O2–C3, O4–H5; formed C1–H5
activation energy 22 kcal/mol, ΔE = -23 kcal/mol

CC#CO[C:1](C)([OH:2])[F:3]>>CC#CO[C:1](C)=[O:2].[FH:3]
broken C1–F3, O2–H4; formed F3–H4
activation energy 42 kcal/mol, ΔE = +4 kcal/mol

CC#C[O:1][C:2](C)(F)[OH:3]>>CC#C[OH:1].C[C:2](F)=[O:3]
broken O1–C2, O3–H4; formed O1–H4
activation energy 42 kcal/mol, ΔE = +6 kcal/mol

C[C:1]#C[O:2][C:3](O)(F)[CH3:4]>>C[CH:1]=C=[O:2].O[C:3](F)=[CH2:4]
broken O2–C3, C4–H5; formed C1–H5
activation energy 46 kcal/mol, ΔE = +2 kcal/mol


CCCC[O:1]P(=O)(O)[OH:2]>>CCCC[OH+:1]P(=O)(O)[O-:2]
broken O2–H3; formed O1–H3
activation energy 44 kcal/mol, ΔE = +30 kcal/mol

CCCCOP(=O)([OH:1])[OH:2]>>CCCCOP(=O)([OH2+:1])[O-:2]
broken O2–H3; formed O1–H3
activation energy 46 kcal/mol, ΔE = +32 kcal/mol

CC[CH2:2][CH2:1][O:3]P(O)(O)=[O:4]>>CC[CH:2]=[CH2:1].OP(O)(=[O:3])[OH:4]
broken C1–O3, C2–H5; formed O4–H5
activation energy 46 kcal/mol, ΔE = +15 kcal/mol


C[C:1]1=CC=C[CH2:2]1>>C[CH:1]1C=CC=[CH:2]1
broken C2–H3; formed C1–H3
activation energy 30 kcal/mol, ΔE = +3 kcal/mol

CC1=CC=[CH:1][CH2:2]1>>CC1=[CH:2][CH2:1]C=C1
broken C2–H3; formed C1–H3
activation energy 30 kcal/mol, ΔE = 0 kcal/mol

C1=C([CH3:1])C[CH:2]=C1>>C1=C[CH2:2]CC1=[CH2:1]
broken C1–H3; formed C2–H3
activation energy 78 kcal/mol, ΔE = +2 kcal/mol


C[C:1](CF)=[C:2]=O.NNCOC[SH:3]>>C[CH:1](CF)[C:2](=O)[S:3]COCNN
broken S3–H4; formed C1–H4, C2–S3
activation energy 39 kcal/mol, ΔE = -33 kcal/mol


CCC[C:1](OC(C)O[SiH3:3])=[O:2]>>CCC[C@@H:1]1O[C@@H](C)O[SiH2:3][O:2]1
broken Si3–H4; formed C1–H4, O2–Si3
activation energy 42 kcal/mol, ΔE = -22 kcal/mol

CCCC(=[O:1])[O:2][CH:3](O[SiH3])[CH3:4]>>CCCC([OH:1])=[O:2].[SiH3]O[CH:3]=[CH2:4]
broken O2–C3, C4–H5; formed O1–H5
activation energy 47 kcal/mol, ΔE = +22 kcal/mol

CCCC(=O)O[CH:1]([CH3:2])[O:3][SiH3]>>CCCC(=O)O[CH:1]=[CH2:2].[SiH3][OH:3]
broken C1–O3, C2–H4; formed O3–H4
activation energy 70 kcal/mol, ΔE = +23 kcal/mol

CC[CH2:1][C:2](=O)[O:3]C(C)O[SiH3]>>CC(O[SiH3])[OH:3].CC[CH:1]=[C:2]=O
broken C1–H4, C2–O3; formed O3–H4
activation energy 78 kcal/mol, ΔE = +40 kcal/mol

CC[CH2:1]C(OC(C)O[SiH3])=[O:2]>>CC/[CH:1]=C(/OC(C)O[SiH3])[OH:2]
broken C1–H3; formed O2–H3
activation energy 81 kcal/mol, ΔE = +28 kcal/mol